Lowest calculated barriers found (electronic energies, gas phase; products apart)

reaction, reaction energy, barrier (kcal/mol)
C=C(CC)C(=C)CCS >> C=C(CC)C1(C)CCS1  -1.7 ± 0.7  40.1 ± 2.1
C=C(CC)C(=C)CCS >> CCC1=C(CCS)CC1  5.7 ± 0.6  45.7 ± 0.6
C=C(CC)C(=C)CCS >> CCC1=C(C)CCSC1  -18.4 ± 0.6  47.4 ± 2.1
C=C(CC)C(=C)CCS >> C=C1CCSCC1CC  -17.1 ± 0.6  61.0 ± 0.6
C=C(CC)C(=C)CCS >> C=C(CCS)C1(C)CC1  8.2 ± 0.6  76.2 ± 2.1
C=C(CC)C(=C)CCS >> C=C(C)C(=C)CC.C=S  25.8 ± 0.6  78.3 ± 2.1
C[C@H](Br)[C@@H](CN)CBr >> Br.C=CC(CN)CBr  22.9 ± 0.6  50.6 ± 0.6
C[C@H](Br)[C@@H](CN)CBr >> Br.C/C=C(/CN)CBr  19.3 ± 0.6  53.5 ± 0.6
C[C@H](Br)[C@@H](CN)CBr >> Br.C=C(CN)C(C)Br  19.8 ± 0.6  57.4 ± 0.6
C[C@H](Br)[C@@H](CN)CBr >> C=C(CBr)C(C)Br.N  13.0 ± 0.6  61.3 ± 0.6
N[C@]12C[C@](Cl)(O1)C(=O)C2=S >> C=C(N)C(=S)C(=O)C(=O)Cl  -16.2 ± 0.7  13.5 ± 0.7
C=C1PCCC1(C)C=S >> CC12CCP=C1CSC2  -17.2 ± 0.6  34.4 ± 2.1
C=C1PCCC1(C)C=S >> C[C@]1(C=S)CCP2C[C@H]21  -4.9 ± 0.6  51.5 ± 2.1
C=C1PCCC1(C)C=S >> CC1=PCCC1(C)C=S  -5.6 ± 0.6  59.5 ± 0.6
C=C1PCCC1(C)C=S >> C=CC(C)(C=S)C(=C)P  26.7 ± 0.6  76.6 ± 0.6
C=C1PCCC1(C)C=S >> C=CP/C(C)=C(/C)C=S  14.7 ± 0.7  76.9 ± 2.1
C=C1PCCC1(C)C=S >> C=CC(C)(C=S)C(C)=P  23.9 ± 0.6  87.5 ± 0.7